Computed reactions, easiest found (electronic energies, gas phase; products apart; closed-shell steps only; machine-learned potential)

reaction, barrier, reaction energy (kcal/mol)
C/C(O)=C/C(F)F>>CC(=O)/C=C/F.F  28.5 ± 0.5  10.8 ± 0.5
C/C(O)=C/C(F)F>>CC(=O)CC(F)F  58.8 ± 0.5  -9.0 ± 0.5
C/C(O)=C/C(F)F>>CC(=O)C=C(F)F.[H][H]  67.7 ± 0.5  31.0 ± 0.5
C/C(O)=C/C(F)F>>CC(O)=C=CF.F  81.1 ± 0.5  37.2 ± 0.5
C=C(O)Cc1ccc(Cl)cc1>>CC(=O)Cc1ccc(Cl)cc1  58.3 ± 0.8  -11.4 ± 0.8
C=C(O)Cc1ccc(Cl)cc1>>C=C1CC2=CC=C(Cl)CC2O1  84.4 ± 0.8  24.1 ± 0.8
C=C/C=C(\O)CCCl>>C/C=C\C(=O)CCCl  24.2 ± 0.6  -7.4 ± 0.6
C=C/C=C(\O)CCCl>>OC1(CCCl)C=CC1  54.0 ± 0.6  13.5 ± 0.6
C=C/C=C(\O)CCCl>>C=C/C=C(\O)C=C.Cl  61.7 ± 0.6  15.7 ± 0.6
C=C/C=C(\O)CCCl>>C=CC=C=CCCl.O  81.1 ± 0.6  30.6 ± 0.6
C=C/C=C(\O)CCCl>>C/C=C/[C@]1(O)C[C@@H]1Cl  90.5 ± 0.6  14.5 ± 0.6
COC(=O)/C=C(\O)CCC#N>>COC1(O)C=C(CCC#N)O1  54.3 ± 0.8  46.5 ± 0.8
COC(=O)/C=C(\O)CCC#N>>COC(=O)C/C(O)=C\CC#N  96.5 ± 2.1  13.0 ± 0.8
COC(=O)/C=C(\O)CCC#N>>C=O.N#CCC/C(O)=C/[C]O  109.5 ± 0.8  100.4 ± 0.8
NCC/C(O)=C\Oc1ccccc1>>NCCC(=O)COc1ccccc1  57.4 ± 0.9  -10.1 ± 0.9
NCC/C(O)=C\Oc1ccccc1>>OC1=CNCC1.Oc1ccccc1  60.4 ± 0.9  4.3 ± 0.9
NCC/C(O)=C\Oc1ccccc1>>NC/C=C(\O)C=O.c1ccccc1  68.5 ± 0.9  0.0 ± 0.9
CC/C=C(\O)CC=O>>C=CO.CCC=C=O  38.5 ± 0.3  27.2 ± 0.3
CC/C=C(\O)CC=O>>CC/C=C1/CC(O)O1  56.2 ± 0.3  12.1 ± 0.3
CC/C=C(\O)CC=O>>CCCC(=O)CC=O  64.5 ± 0.3  -8.8 ± 0.3
CC/C=C(\O)CC=O>>C/C=C/[C@]1(O)C[C@@H]1O  64.8 ± 0.3  21.5 ± 0.3
CC/C=C(\O)CC=O>>C.C=CC(=O)CC=O  65.9 ± 0.3  11.7 ± 0.3
CC/C=C(\O)CC=O>>CCC1OCC=C1O  69.7 ± 2.0  2.9 ± 0.3
CC/C=C(\O)CC=O>>CC=O.CCC=C=O  91.2 ± 0.3  17.9 ± 0.3